Substitution at carbon, calculated reaction energy (gas phase, electronic energies; relative to the pair in contact; products in contact; closed-shell steps only; from a machine-learned potential)

reaction energy in eV
CC(=O)OCO.[CH2-]C#N → C=C=NCO.CC(=O)[O-]: -0.54 ± 0.03
OCOC(F)(F)F.[Cl-] → OCCl.[O-]C(F)(F)F: 0.00 ± 0.02
C=C[O-].CS(=O)(=O)CO → C=COC.O=S([O-])CO: +0.02 ± 0.03
O=[N+]([O-])CO.[Cl-] → O=N[O-].OCCl: +0.54 ± 0.02
C=C[O-].OCCCO → C=COCCCO.[OH-]: +0.91 ± 0.02
CP(C)CO.O=N[O-] → C[P-]C.O=NOCO: +1.85 ± 0.02
OCCc1ccccc1.[Br-] → OCBr.[CH2-]c1ccccc1: +2.68 ± 0.03
C=C(C)CO.C=C[O-] → C=COCC(=C)C.[OH-]: +0.81 ± 0.01
COc1ccc(CO)cc1.[Cl-] → COc1ccc(CCl)cc1.[OH-]: +1.79 ± 0.03
COc1ccc(CO)cc1.[Br-] → COc1ccc(CBr)cc1.[OH-]: +2.37 ± 0.04